Calculated barriers (electronic energies, gas phase; from a machine-learned potential)

Start: CO[C@@]12N[C@@H]1NC[C@H]2N
→ CO[C@@]1(N)[C]NC[C@H]1N: activation energy 209 ± 3 kJ/mol
→ CO[C@]1([C@H](N)CN)C=N1: activation energy 237 ± 3 kJ/mol
→ COC1=C(N)CNC1N: activation energy 244 ± 3 kJ/mol
→ CONC1=CNCC1N: activation energy 245 ± 9 kJ/mol
→ CO[C@@]1(N)C=NC[C@H]1N: activation energy 264 ± 3 kJ/mol
→ CO.N[C@@H]1CN[C@H]2N=C12: activation energy 305 ± 3 kJ/mol  (loss of methanol)
→ CO[C@@H]1NC=NC[C@H]1N: activation energy 384 ± 3 kJ/mol


Start: CCN/N=C(/CC)CCl
→ C=C(CC)/N=N/CC.Cl: activation energy 97 ± 3 kJ/mol  (loss of hydrogen chloride)
→ C=C.CCC(CCl)N=N: activation energy 284 ± 3 kJ/mol  (loss of ethylene)
→ C/C=C(\CCl)NNCC: activation energy 291 ± 3 kJ/mol  ([1,3] hydrogen shift)
→ CC.CC/C(=C/Cl)N=N: activation energy 350 ± 3 kJ/mol  (loss of ethane)